Calculated reactions, lowest barriers found (electronic energies, gas phase; relative to the pair in contact; closed-shell steps only; ±0.6 kcal/mol)

reaction, barrier, reaction energy (kcal/mol)
N.[NH2+]=c1cccc[nH]1>>NC1=CCC(N)C=[NH+]1  78.4  +35.4